Calculated reactions, lowest barriers found (electronic energies, gas phase; relative to the pair in contact; products in contact; ±0.7 kcal/mol)

product, reaction energy, barrier (kcal/mol)

C=[N+]([O-])[O-].COC(=O)CCC(C)=O
C=[N+]([O-])O.COC(=O)C/C=C(/C)[O-]	13	15
COC([O-])(CCC(C)=O)C[N+](=O)[O-]	9	16
CO/C([O-])=C/CC(C)=O.C[N+](=O)[O-]	8	22

C=CCC(=O)F.O=P([O-])(O)O
C=CCC(=O)OP([O-])(O)(O)F	18	28
C=C(O)F.C=COP(=O)([O-])O	17	54

CCCC(=O)F.[C-]#N
CCCC([O-])(F)C#N	-2	7
C#N.CC/C=C(\[O-])F	8	12
CCCC#N.[C-]#[O+].[F-]	3	54
CCC[C-](F)OC#N	52	69
CC([O-])(F)CCC#N	-5	74

CC#[O+].O=C(F)CC(F)F
CC(=O)F.[O+]#CCC(F)F	4	17
C/C(F)=[O+]/C(F)CC(=O)F	3	33
CC(=[OH+])O/C(F)=C/C(F)F	22	39
CC1=[O+]C(F)(F)CC(F)O1	-7	63